Calculated start, saddle point and product (gas phase, no zero-point energy; machine-learned potential, ±0.7 kcal/mol)

O=C1CCC1Br → Br.O=C1C=CC1 (loss of hydrogen bromide)

Start (Å)
O 0.774 -1.284 1.794
C 0.368 -0.640 0.874
C 0.669 0.782 0.372
C -0.146 0.453 -0.900
C -0.576 -0.911 -0.298
Br -0.143 2.110 1.520
H 1.715 1.053 0.263
H 0.493 0.355 -1.772
H -0.951 1.147 -1.114
H -0.344 -1.806 -0.869
H -1.615 -0.950 0.025

Saddle point (Å), 63.2 kcal/mol above the start
O 0.780 -1.309 1.850
C 0.460 -0.714 0.864
C 1.004 0.492 0.142
C 0.046 0.342 -0.897
C -0.538 -0.953 -0.287
Br -0.968 2.264 1.155
H 1.838 1.159 0.310
H 0.200 0.574 -1.943
H -0.667 1.236 -0.464
H -0.322 -1.873 -0.826
H -1.588 -0.908 -0.009

Product (Å), 19.0 kcal/mol from the start
O 0.769 -1.333 1.788
C 0.562 -0.827 0.724
C 1.145 0.298 -0.070
C 0.273 0.078 -1.076
C -0.453 -1.089 -0.425
Br -1.671 2.665 1.279
H 1.949 1.002 0.090
H 0.128 0.562 -2.030
H -0.613 1.929 0.690
H -0.347 -2.056 -0.915
H -1.496 -0.918 -0.159

Changing bonds at start, saddle and product (Å; atoms numbered as listed): C3-Br6 1.93, 2.84, 3.92; C4-H9 1.08, 1.22, 2.71; Br6-H9 2.92, 1.94, 1.42


O=C1[C@@H](F)C[C@@H]2C[C@@]1(O)O2 → C=C(O)C(=O)C(F)CC=O

Start (Å)
O 1.824 -1.204 -1.282
C 1.047 -0.540 -0.644
C 0.947 0.977 -0.685
F 1.463 1.466 -1.858
C -0.492 1.449 -0.472
C -1.264 0.399 0.310
C -0.430 -0.276 1.408
C 0.001 -1.179 0.261
O 0.221 -2.495 0.478
O -1.230 -0.837 -0.459
H 1.588 1.339 0.125
H -0.958 1.563 -1.450
H -0.506 2.416 0.032
H -2.281 0.701 0.537
H -1.052 -0.840 2.096
H 0.327 0.295 1.940
H 0.838 -2.794 -0.206

Saddle point (Å), 47.8 kcal/mol above the start
O 1.682 -1.349 -1.254
C 1.039 -0.571 -0.585
C 0.975 0.929 -0.731
F 1.385 1.282 -1.990
C -0.427 1.440 -0.416
C -1.323 0.264 -0.010
C -0.437 -0.319 1.493
C 0.321 -1.128 0.628
O 0.260 -2.405 0.630
O -1.320 -0.710 -0.873
H 1.707 1.340 -0.026
H -0.844 1.831 -1.345
H -0.413 2.236 0.327
H -2.292 0.602 0.381
H -1.072 -0.855 2.186
H 0.062 0.552 1.899
H 0.739 -2.697 -0.182

Product (Å), 3.1 kcal/mol from the start
O 1.292 -1.396 -1.263
C 0.878 -0.641 -0.414
C 0.731 0.853 -0.684
F 1.123 1.088 -1.981
C -0.667 1.424 -0.505
C -1.773 0.569 -1.067
C 0.382 -0.452 2.037
C 0.578 -1.190 0.940
O 0.586 -2.535 0.974
O -1.666 -0.615 -1.264
H 1.426 1.384 -0.031
H -0.692 2.409 -0.974
H -0.894 1.575 0.552
H -2.726 1.090 -1.259
H 0.218 -0.924 2.995
H 0.415 0.623 1.994
H 0.830 -2.821 0.081

Changing bonds at start, saddle and product (Å; atoms numbered as listed): C6-C7 1.54, 1.84, 3.91; C8-O10 1.47, 2.26, 3.20